Computed reactions and barriers (gas phase, no zero-point energy; relative to separate molecules; ±4 kJ/mol)

reactant: C=C[C:1](NC)=[CH2:2].CN[Si](C)(C)[SH:3]
product: C=C[C:1](NC)([CH3:2])[S:3][Si](C)(C)NC
bonds: broken S3-H4; formed C1-S3, C2-H4
reaction energy: -49 kJ/mol
barrier: 78 kJ/mol

reactant: CNC(C=[CH2:1])=[CH2:2].CN[Si](C)(C)[SH:3]
product: CN/C(=C\[CH3:1])[CH2:2][S:3][Si](C)(C)NC
bonds: broken S3-H4; formed C1-H4, C2-S3
reaction energy: -76 kJ/mol
barrier: 203 kJ/mol

reactant: C=C[C:1](NC)=[CH2:2].CN[Si](C)(C)[SH:3]
product: C=C[CH:1](NC)[CH2:2][S:3][Si](C)(C)NC
bonds: broken S3-H4; formed C1-H4, C2-S3
reaction energy: -43 kJ/mol
barrier: 261 kJ/mol